[1,3] hydrogen shift, calculated (gas phase, electronic energies; closed-shell steps only; machine-learned potential)

(reaction energy, barrier; kJ/mol)
O=Cc1ccc(F)cc1 → O=C=C1C=CC(F)=CC1: 148 ± 3, 381 ± 3
CC(=O)NCOC(=O)O → C/C(O)=N\COC(=O)O: 60 ± 3, 200 ± 3
O=C(O)COC(=O)O → O=C(O)OC=C(O)O: 111 ± 1, 316 ± 1
O=CCOC(=O)O → O=C(O)O/C=C/O: 45 ± 1, 289 ± 1
CC(O)SN(C)P → CC(O)[SH+]N(C)[PH-]: 224 ± 2, 242 ± 2
NC1=NNC(F)C1 → N=C1CC(F)NN1: 36 ± 2, 249 ± 2
OC1=CNCC(O)O1 → O=C1CNCC(O)O1: -73 ± 2, 236 ± 2
CC1SNC=C1S → CC1SNCC1=S: -12 ± 2, 241 ± 2
O=C1CCSN=C=N1 → OC1=CCSN=C=N1: 69 ± 2, 292 ± 2
C/C(N)=C\OC(C)(O)CC=N → CC(=N)COC(C)(O)CC=N: -9 ± 3, 261 ± 3